Calculated reaction energies (electronic energies, gas phase; reactants and products apart; ±0.03 eV)

reaction, reaction energy (eV)
C=[N+]=[N-].SCc1ccncc1>>SCC1=CC=N[C@H]2CN=N[C@@H]12,-0.39
C=[N+]=[N-].SCc1ccncc1>>SC[C@]12C=CN=C[C@H]1CN=N2,-0.31
C=[N+]=[N-].SCc1ccncc1>>SCC1=CC=N[C@H]2N=NC[C@@H]12,-0.29
C=[N+]=[N-].SCc1ccncc1>>SCC1=CC2CN=NN2C=C1,0.06
C=[N+]=[N-].SCc1ccncc1>>N#N.SCC1=CC=N[C@H]2C[C@@H]12,-1.69
C=CC(Cl)=C=O.FC1=CB1>>O=C/C(Cl)=C\CB1C=C1F,-1.63
C=CC(Cl)=C=O.FC1=CB1>>O=C1C(Cl)=CC[C@]2(F)B[C@H]12,-1.67
C=CC(Cl)=C=O.FC1=CB1>>O=C1C(Cl)=CC[C@H]2B[C@@]12F,-1.53
C=CC(Cl)=C=O.FC1=CB1>>C/C=C(/Cl)C(=O)B1C=C1F,-1.43
C=CC(Cl)=C=O.FC1=CB1>>C=C/C(Cl)=C1\C=C(F)BO1,-3.75
C=CC(Cl)=C=O.FC1=CB1>>O=C/C(Cl)=C\CC1=C(F)B1,-1.29
C=CC(Cl)=C=O.FC1=CB1>>C/C=C(\Cl)C(=O)B1C=C1F,-1.64
BO.N#CCS>>OB/N=C/CS,-1.40
BO.N#CCS>>N#CCS[BH2-][OH2+],-0.15
BO.N#CCS>>N#CCSBO.[H][H],-0.68
BO.N#CCS>>N=C(BO)CS,-0.81
BO.N#CCS>>BOC(=N)CS,-0.20
C/N=C(\[C@H](C)S)[C@@](F)(Cl)OC>>C=N/C(=C/C)C(F)(Cl)OC.S,0.89
C/N=C(\[C@H](C)S)[C@@](F)(Cl)OC>>C=N/C(=C(/F)OC)C(C)S.Cl,0.87
C/N=C(\[C@H](C)S)[C@@](F)(Cl)OC>>CN[C@@]1([C@@](F)(Cl)OC)S[C@H]1C,-0.14
C/N=C(\[C@H](C)S)[C@@](F)(Cl)OC>>C.C=N/C(=C\S)C(F)(Cl)OC,0.67